Easiest reactions found, calculated (gas phase, no zero-point energy; ±0.014 eV)

CC(=O)CC(C)OO
  C[C@@H]1C[C@](C)(O)OO1   activation energy 1.58 eV, ΔE = -0.36 eV
  C=C(O)CC(C)OO   activation energy 3.05 eV, ΔE = 0.50 eV  ([1,3] hydrogen shift)